Lowest calculated barriers found (gas phase, electronic energies; products apart; ±0.7 kcal/mol)

Start: CC(C)(Cl)C(=C=C=O)CCl

| product | barrier (kcal/mol) | reaction energy (kcal/mol) |
|---|---|---|
| C=C(C)C(=C=C=O)CCl.Cl | 50.0 | 15.9 |
| CC(C)(Cl)/C(C=C=O)=C\Cl | 59.0 | -9.6 |
| C=C(C)Cl.O=CC#CCCl | 64.4 | 30.5 |
| CC1(Cl)CC(=O)C=C1CCl | 100.7 | -38.9 |


Start: O=C(Br)N=C1C=C1

| product | barrier (kcal/mol) | reaction energy (kcal/mol) |
|---|---|---|
| O=C=NC1=CC1Br | 14.4 | -6.3 |
| BrC1=NC2=CC2O1 | 38.7 | 35.1 |
| O/C(Br)=N\C1=C=C1 | 39.2 | 33.9 |